Calculated reactions, lowest barriers found (gas phase, electronic energies; reactants and products apart; closed-shell steps only)

**CC[C@@H](N)[C@@H](C)C(=O)C#N**

| product | barrier (kcal/mol) | reaction energy (kcal/mol) |
|---|---|---|
| CC[C@H]1NC(=N)C(=O)[C@@H]1C | 63.0 ± 0.7 | -14.3 ± 0.7 |
| C=CC(N)CC.N=C=C=O | 71.8 ± 0.7 | 69.4 ± 0.8 |
| CC[C@@H](N)[C@H]1C[NH+]=C=C1[O-] | 84.6 ± 0.7 | 34.1 ± 0.7 |

**CON(C)C(C)(Br)CCS**

| product | barrier (kcal/mol) | reaction energy (kcal/mol) |
|---|---|---|
| C=NC(C)(Br)CCS.CO | 59.2 ± 0.7 | -18.8 ± 0.7 |
| CBr.CO/N=C(\C)CCS | 72.4 ± 0.8 | 6.2 ± 0.7 |
| C=S.CON(C)C(C)(C)Br | 91.8 ± 2.1 | 23.5 ± 0.7 |

**NC1=C=C[C@H]2C[C@@H]1C2**

| product | barrier (kcal/mol) | reaction energy (kcal/mol) |
|---|---|---|
| N=C1C=C[C@H]2C[C@@H]1C2 | 18.0 ± 0.6 | -53.8 ± 0.6 |
| C#C/C(N)=C\CC=C | 31.3 ± 2.1 | -21.5 ± 0.6 |
| C#C[C@@H](N)[C@@H]1C=CC1 | 61.4 ± 0.6 | -8.1 ± 0.6 |
| N=C=C=CC1CCC1 | 78.8 ± 0.7 | -12.7 ± 0.6 |

**C#CC(=C)C#C.CC(=S)C=O**

| product | barrier (kcal/mol) | reaction energy (kcal/mol) |
|---|---|---|
| C#CC1=C=CC(C)(C=O)SC1 | 7.4 ± 0.8 | -23.0 ± 0.8 |
| C#CC1=C=CSC(C)(C=O)C1 | 11.9 ± 0.8 | -24.9 ± 0.8 |
| C#CC1=C=CC(C(C)=S)OC1 | 24.5 ± 0.8 | -2.4 ± 0.8 |
| C#CC(=C)C#CS/C(C)=C\O | 28.4 ± 0.8 | -17.1 ± 0.8 |
| C#CC(=C)C(=C)SC(C)=C=O | 45.6 ± 2.1 | -35.6 ± 0.8 |

**C1=NOC1.Cc1ccc(F)o1**

| product | barrier (kcal/mol) | reaction energy (kcal/mol) |
|---|---|---|
| CC1=CCC(F)(N2C=CO2)O1 | 40.8 ± 0.8 | -8.9 ± 0.8 |
| C[C@@H]1OC(F)=C[C@H]1N1C=CO1 | 42.2 ± 0.8 | 0.3 ± 0.8 |

**C=CC(F)C(=N)C(C)(C)O**

| product | barrier (kcal/mol) | reaction energy (kcal/mol) |
|---|---|---|
| C/C=C\F.CC(C)(O)C#N | 45.5 ± 0.7 | 7.8 ± 0.7 |
| C=C[C@@H](F)[C@@]1(N)OC1(C)C | 45.5 ± 0.7 | 11.8 ± 0.7 |
| C[C@@H]1OC(C)(C)C(=N)[C@H]1F | 58.7 ± 0.7 | -13.1 ± 0.7 |
| CC1(C)OCCC(F)C1=N | 62.8 ± 0.7 | -12.0 ± 0.7 |
| C=CC(F)C(=N)C(=C)C.O | 71.5 ± 0.7 | 14.0 ± 0.7 |
| C=C[C@@]1(F)N[C@H]1C(C)(C)O | 71.5 ± 0.7 | 13.3 ± 0.7 |
| C=C=CC(=N)C(C)(C)O.F | 74.0 ± 0.7 | 19.0 ± 0.7 |
| C.C=CC(F)C(=N)C(C)=O | 87.7 ± 0.7 | 8.4 ± 0.7 |
| C=CC(F)C=N.CC(C)=O | 94.0 ± 0.7 | 14.8 ± 0.7 |

**C=NC1=C(F)C1N**

| product | barrier (kcal/mol) | reaction energy (kcal/mol) |
|---|---|---|
| C=N/C([C]F)=C/N | 20.5 ± 0.5 | -1.1 ± 0.5 |

**CCSC(=C=NC)CC=O**

| product | barrier (kcal/mol) | reaction energy (kcal/mol) |
|---|---|---|
| CCSC1=[C-][NH+](C)C(=O)C1 | 59.0 ± 2.1 | 29.4 ± 0.7 |
| C=C.CN=C=C(S)CC=O | 64.4 ± 0.7 | 26.6 ± 0.7 |
| CCSC(=C=NC)/C=C\O | 74.0 ± 0.7 | 1.9 ± 0.7 |
| CCC1CC(=S)/C(=N\C)O1 | 81.3 ± 0.7 | -19.2 ± 0.7 |